Computed reactant, transition state and product (gas phase, electronic energies; ±0.8 kcal/mol)

C[C@H](S)C(=O)[C@](O)(Cl)[C@H](C)N → C[C@H](N)C(=O)C(=O)[C@H](C)S.Cl (loss of hydrogen chloride)

Start (Å)
C 0.022 0.468 -2.796
C -0.831 0.268 -1.562
S -2.437 1.140 -1.651
C -0.147 0.768 -0.303
O 0.743 1.578 -0.351
C -0.627 0.203 1.053
O -1.812 -0.509 0.965
Cl -0.827 1.589 2.186
C 0.411 -0.784 1.605
C 1.777 -0.191 1.885
N 0.537 -1.828 0.588
H 0.937 -0.117 -2.706
H 0.298 1.514 -2.903
H -0.523 0.151 -3.681
H -1.108 -0.776 -1.425
H -1.935 2.376 -1.533
H -2.471 0.054 0.536
H -0.026 -1.148 2.542
H 2.406 -0.961 2.331
H 1.712 0.641 2.580
H 2.247 0.156 0.969
H -0.281 -2.423 0.589
H 1.339 -2.409 0.790

Saddle point (Å), 35 kcal/mol above the start
C -0.125 1.203 -2.818
C -0.824 0.361 -1.763
S -2.554 0.860 -1.534
C 0.067 0.229 -0.524
O 1.263 0.051 -0.655
C -0.507 -0.224 0.820
O -1.600 0.164 1.313
Cl -0.340 2.506 0.416
C 0.241 -1.246 1.614
C 1.356 -0.535 2.396
N 0.651 -2.313 0.716
H 0.881 0.829 -2.990
H -0.058 2.233 -2.470
H -0.692 1.169 -3.745
H -0.909 -0.673 -2.118
H -2.276 2.147 -1.282
H -1.895 0.965 0.796
H -0.484 -1.652 2.320
H 1.828 -1.266 3.050
H 0.959 0.278 3.001
H 2.091 -0.130 1.706
H 0.848 -3.151 1.245
H 1.485 -2.044 0.211

Product (Å), 7 kcal/mol from the start
C -0.296 1.082 -2.905
C -0.521 0.177 -1.706
S -2.209 0.237 -1.042
C 0.511 0.414 -0.620
O 1.639 0.780 -0.850
C 0.132 0.206 0.854
O 0.009 1.167 1.585
Cl -0.711 3.734 0.003
C 0.033 -1.221 1.359
C 0.651 -1.348 2.744
N 0.572 -2.109 0.334
H 0.730 0.989 -3.253
H -0.472 2.122 -2.631
H -0.978 0.810 -3.706
H -0.397 -0.873 -1.984
H -2.213 1.549 -0.770
H -0.296 2.768 0.768
H -1.042 -1.407 1.415
H 0.471 -2.344 3.144
H 0.228 -0.609 3.422
H 1.727 -1.184 2.690
H 0.251 -3.055 0.481
H 1.584 -2.128 0.376

Changing bonds at start, saddle and product (Å; atoms numbered as listed): C6–Cl8 1.80, 2.76, 3.73; O7–H17 0.97, 1.00, 1.82; Cl8–H17 2.79, 2.22, 1.30